Calculated reaction path (gas phase, no zero-point energy; from a machine-learned potential, ±0.02 eV)

CS(=O)(=O)CBCl → CS(=O)(O)=CBCl ([1,3] hydrogen shift)

Reactant (Å):
B -1.047 0.236 -1.452
C -0.306 1.061 -0.347
Cl -1.280 0.974 -3.008
S 0.057 0.188 1.152
C 1.108 -1.132 0.629
O 0.825 1.052 1.997
O -1.169 -0.384 1.628
H -1.462 -0.860 -1.293
H -0.971 1.867 -0.017
H 0.605 1.541 -0.706
H 2.008 -0.721 0.179
H 1.358 -1.681 1.533
H 0.566 -1.774 -0.061

Transition state (Å), 2.02 eV above it:
B -0.754 0.405 -1.602
C -0.164 1.145 -0.441
Cl -1.113 1.265 -3.093
S 0.268 0.305 0.989
C 0.953 -1.293 0.712
O 1.116 1.024 1.885
O -1.167 0.060 1.406
H -1.059 -0.743 -1.554
H -1.350 0.860 0.438
H 0.306 2.116 -0.520
H 1.962 -1.159 0.334
H 0.969 -1.792 1.677
H 0.328 -1.826 0.004

Product (Å), at 0.99 eV:
B -0.773 0.520 -1.658
C 0.054 1.122 -0.590
Cl -0.935 1.319 -3.228
S 0.268 0.352 0.842
C 0.985 -1.252 0.710
O 0.965 1.090 1.847
O -1.152 -0.166 1.336
H -1.362 -0.505 -1.518
H -1.805 0.507 1.095
H 0.657 2.016 -0.646
H 2.020 -1.093 0.420
H 0.921 -1.736 1.680
H 0.448 -1.808 -0.053

Changing bonds at start, saddle and product (Å; atoms numbered as listed): C2–H9 1.10, 1.50, 2.58; O7–H9 2.79, 1.27, 0.97


BCOc1ccccc1 → B1COC2=CC=CCC12

Reactant (Å):
B 1.938 -1.249 -1.527
C 0.526 -1.867 -1.308
O -0.564 -0.950 -1.293
C -0.582 -0.060 -0.268
C -1.599 0.897 -0.312
C -1.699 1.847 0.688
C -0.790 1.863 1.746
C 0.216 0.911 1.787
C 0.328 -0.056 0.786
H 2.887 -1.960 -1.431
H 2.066 -0.111 -1.846
H 0.474 -2.540 -0.445
H 0.347 -2.506 -2.183
H -2.291 0.875 -1.141
H -2.487 2.586 0.641
H -0.868 2.608 2.524
H 0.928 0.907 2.601
H 1.112 -0.797 0.857

Transition state (Å), 1.55 eV above it:
B 1.644 -0.887 -0.698
C 0.586 -1.772 -1.572
O -0.718 -1.040 -1.534
C -0.710 -0.160 -0.552
C -1.813 0.586 -0.182
C -1.693 1.521 0.864
C -0.518 1.703 1.551
C 0.617 0.918 1.190
C 0.567 0.010 0.080
H 2.382 -1.513 0.026
H 2.262 -0.094 -1.385
H 0.358 -2.758 -1.165
H 0.807 -1.880 -2.630
H -2.753 0.450 -0.696
H -2.564 2.098 1.141
H -0.446 2.407 2.365
H 1.577 1.082 1.662
H 0.360 -0.280 1.409

Product (Å), at 0.24 eV:
B 1.490 -1.173 -0.548
C 0.556 -1.897 -1.573
O -0.668 -1.130 -1.636
C -0.664 -0.161 -0.678
C -1.743 0.534 -0.296
C -1.554 1.577 0.710
C -0.446 1.647 1.466
C 0.639 0.608 1.329
C 0.703 0.093 -0.106
H 2.579 -1.521 -0.225
H 1.162 0.881 -0.740
H 0.312 -2.913 -1.240
H 0.964 -1.987 -2.581
H -2.714 0.352 -0.732
H -2.351 2.294 0.858
H -0.349 2.407 2.227
H 1.608 1.008 1.627
H 0.419 -0.222 2.010

Bond lengths, start to saddle to product (Å; atoms in order): B1–H11 1.19, 1.22, 2.09; C9–H18 1.08, 1.38, 2.16; B1–C9 3.06, 1.60, 1.56; C8–H18 2.14, 1.25, 1.10; C9–H11 3.15, 2.24, 1.11